Computed reactions, easiest found (electronic energies, gas phase; products apart; from a machine-learned potential, ±0.5 kcal/mol)

reactant: CCC1(C)NC1=O
product: CCC(C)=N.[C-]#[O+]
barrier: 31.8 kcal/mol
reaction energy: -16.5 kcal/mol

reactant: CCC1(C)NC1=O
product: C/C=C(\C)C(=N)O
barrier: 38.2 kcal/mol
reaction energy: -22.5 kcal/mol

reactant: CCC1(C)NC1=O
product: C=C(CC)C(=N)O
barrier: 40.3 kcal/mol
reaction energy: -20.3 kcal/mol

reactant: CCC1(C)NC1=O
product: CCC(C)N=C=O
barrier: 47.1 kcal/mol
reaction energy: -33.4 kcal/mol

reactant: CCC1(C)NC1=O
product: CCC1(C)N=C1O
barrier: 68.2 kcal/mol
reaction energy: +9.0 kcal/mol